Calculated reaction path (gas phase, electronic energies; ±0.7 kcal/mol)

C#CC#CC(C)(CO)N=C → C#CC=C=C(C)N=C.C=O (loss of formaldehyde)

Start (Å)
C -3.3 2.6 1.1
C -2.4 2.0 0.8
C -1.3 1.2 0.4
C -0.3 0.6 0.1
C 0.8 -0.3 -0.3
C 2.0 0.6 -0.7
C 0.4 -1.1 -1.5
O -0.8 -1.9 -1.2
N 1.3 -1.2 0.7
C 0.6 -1.4 1.8
H -4.2 3.2 1.4
H 2.8 -0.0 -1.0
H 1.7 1.3 -1.5
H 2.3 1.2 0.1
H 0.2 -0.5 -2.3
H 1.2 -1.8 -1.7
H -1.5 -1.3 -1.0
H -0.3 -0.8 2.0
H 1.0 -2.1 2.5

Saddle point (Å), 48.8 kcal/mol above the start
C -3.7 1.8 0.9
C -2.7 1.3 0.5
C -1.5 0.6 0.1
C -0.2 0.6 0.2
C 1.0 0.0 -0.0
C 2.1 0.7 -0.8
C 0.1 -1.2 -1.5
O -1.1 -1.4 -1.4
N 1.5 -0.9 0.9
C 0.9 -1.0 2.0
H -4.6 2.2 1.2
H 2.7 -0.0 -1.3
H 1.7 1.4 -1.5
H 2.7 1.2 -0.1
H 0.5 -0.5 -2.3
H 0.8 -1.9 -1.2
H -1.6 -0.4 -0.8
H 0.1 -0.4 2.4
H 1.3 -1.8 2.7

Product (Å), 18.8 kcal/mol from the start
C -3.3 2.0 1.1
C -2.5 1.3 0.5
C -1.7 0.4 -0.2
C -0.4 0.4 0.0
C 0.9 0.2 0.2
C 2.0 1.0 -0.6
C 0.1 -1.9 -2.0
O -1.0 -2.2 -2.1
N 1.5 -0.8 1.0
C 1.0 -0.9 2.2
H -4.0 2.7 1.7
H 2.6 0.3 -1.2
H 1.5 1.7 -1.3
H 2.6 1.5 0.0
H 0.6 -1.1 -2.6
H 0.8 -2.4 -1.3
H -2.1 -0.2 -0.9
H 0.2 -0.2 2.6
H 1.3 -1.7 2.8

Changing bonds at start, saddle and product (Å; atoms numbered as listed): C5–C7 1.54, 2.08, 3.12; O8–H17 0.96, 1.26, 2.51; C3–H17 2.96, 1.31, 1.09


CC(C)C(C=O)CCF → C=CC.O/C=C\CCF (loss of propene)

Start (Å)
C -1.3 0.0 -1.2
C -0.1 -0.6 -0.4
C 0.9 -1.1 -1.3
O 0.9 -1.0 -2.5
C -2.5 0.2 -0.4
F -2.4 1.3 0.5
C 0.5 0.2 0.7
C 1.4 -0.6 1.6
C 1.2 1.5 0.2
H -1.0 0.9 -1.6
H -1.5 -0.6 -2.0
H -0.5 -1.6 0.1
H 1.8 -1.6 -0.9
H -3.4 0.5 -1.0
H -2.8 -0.7 0.2
H -0.4 0.6 1.4
H 1.7 0.0 2.5
H 0.9 -1.5 2.0
H 2.3 -0.9 1.1
H 1.6 2.0 1.0
H 0.5 2.1 -0.4
H 2.0 1.2 -0.5

Saddle point (Å), 57.8 kcal/mol above the start
C -1.4 -0.2 -1.1
C -0.3 -1.0 -0.4
C 0.9 -1.2 -1.0
O 1.4 -0.4 -1.9
C -2.7 -0.1 -0.3
F -2.5 0.7 0.8
C 0.7 0.6 0.8
C 1.6 -0.1 1.8
C 1.2 1.5 -0.1
H -1.0 0.8 -1.3
H -1.6 -0.7 -2.1
H -0.7 -1.7 0.4
H 1.6 -2.0 -0.6
H -3.4 0.4 -0.9
H -3.1 -1.1 -0.0
H -0.3 0.8 1.1
H 1.8 0.5 2.6
H 1.1 -1.0 2.1
H 2.5 -0.4 1.3
H 2.3 1.7 -0.1
H 0.6 2.3 -0.5
H 1.3 0.7 -1.2

Product (Å), 25.7 kcal/mol from the start
C -1.4 -1.0 -1.0
C -0.5 -2.1 -1.1
C 0.9 -2.0 -0.9
O 1.6 -0.9 -0.7
C -2.2 -0.8 0.3
F -1.2 -0.5 1.3
C 0.6 2.0 0.6
C 1.3 1.5 1.8
C 1.1 2.2 -0.6
H -0.9 -0.0 -1.3
H -2.2 -1.1 -1.8
H -0.9 -3.1 -1.2
H 1.5 -2.9 -0.9
H -2.9 -0.0 0.2
H -2.6 -1.7 0.5
H -0.5 2.2 0.7
H 1.3 2.2 2.6
H 0.9 0.6 2.1
H 2.4 1.3 1.5
H 2.2 2.0 -0.8
H 0.5 2.6 -1.4
H 1.0 -0.2 -0.6

Bond lengths, start to saddle to product (Å; atoms in order): C2–C7 1.55, 2.29, 4.59; C9–H22 1.09, 1.36, 2.40; O4–H22 3.18, 1.24, 0.96


O=C(Br)[C@]12CC[C@@H](Cl)[C@H]1O2 → O=C=C1CC[C@@H](Cl)[C@H](Br)O1

Start (Å)
O 1.9 0.9 -2.2
C 1.0 0.1 -2.1
Br 0.7 -1.3 -3.4
C 0.1 0.1 -0.9
C 0.2 1.2 0.1
C -0.6 0.7 1.3
C -0.4 -0.8 1.3
Cl -1.7 -1.7 2.1
C -0.2 -1.1 -0.2
O -1.1 -0.5 -1.0
H 1.3 1.4 0.3
H -0.2 2.2 -0.3
H -0.3 1.1 2.2
H -1.6 0.9 1.2
H 0.6 -1.1 1.8
H 0.1 -2.1 -0.5

Saddle point (Å), 54.3 kcal/mol above the start
O 2.4 0.7 -1.4
C 1.3 0.2 -1.5
Br 1.2 -1.8 -2.3
C -0.0 0.7 -1.2
C -0.2 1.5 0.0
C -0.5 0.6 1.2
C -0.1 -0.9 0.8
Cl -0.8 -2.1 2.0
C -0.7 -1.2 -0.5
O -1.1 -0.2 -1.3
H 0.8 2.1 0.2
H -1.0 2.3 -0.1
H 0.1 0.8 2.1
H -1.5 0.5 1.4
H 1.0 -1.1 0.8
H -1.1 -2.2 -0.7

Product (Å), 16.8 kcal/mol from the start
O 2.1 1.5 -2.5
C 1.3 1.2 -1.8
Br 0.9 -2.4 -1.5
C 0.3 0.9 -1.0
C 0.0 1.4 0.4
C -0.7 0.3 1.2
C -0.1 -1.0 0.8
Cl -0.7 -2.4 1.8
C -0.5 -1.3 -0.7
O -0.6 -0.1 -1.4
H 1.0 1.7 0.8
H -0.6 2.3 0.4
H -0.5 0.5 2.3
H -1.7 0.3 1.0
H 1.0 -1.0 0.9
H -1.4 -1.9 -0.8

Changing bonds at start, saddle and product (Å; atoms numbered as listed): C2–Br3 1.94, 2.12, 3.67; C4–C9 1.47, 2.13, 2.31; Br3–C9 3.31, 2.67, 1.97